Calculated start, saddle point and product (gas phase, no zero-point energy; from a machine-learned potential, ±0.02 eV)

COC(Cl)C=C=O → CO/C=C/C(=O)Cl ([1,3] shift of a group)

12
reactant, positions in Å
C 1.18 0.67 1.57
O 0.03 0.69 0.73
C -0.02 -0.35 -0.16
Cl 1.27 -0.21 -1.44
C -1.36 -0.38 -0.81
C -1.52 -0.26 -2.11
O -1.71 -0.17 -3.25
H 1.31 -0.32 2.02
H 2.07 0.92 1.00
H 1.01 1.40 2.35
H 0.22 -1.30 0.33
H -2.24 -0.44 -0.19

12
transition state, 0.82 eV above the reactant
C 1.09 0.41 1.80
O -0.11 0.58 1.02
C -0.21 -0.20 -0.01
Cl 1.26 0.06 -2.02
C -1.35 -0.10 -0.81
C -1.25 -0.39 -2.13
O -1.53 -0.58 -3.23
H 1.18 -0.63 2.12
H 1.94 0.69 1.18
H 0.99 1.06 2.65
H 0.49 -1.02 -0.08
H -2.26 0.38 -0.47

12
product, -0.61 eV relative to the reactant
C 0.84 0.29 2.10
O -0.25 0.48 1.21
C -0.03 0.07 -0.04
Cl 0.86 -0.85 -2.77
C -1.01 0.06 -0.96
C -0.81 -0.33 -2.34
O -1.65 -0.34 -3.19
H 0.95 -0.76 2.36
H 1.77 0.66 1.66
H 0.61 0.87 2.99
H 0.98 -0.25 -0.28
H -2.01 0.37 -0.71

Changing bonds at start, saddle and product (Å; atoms numbered as listed): C3-Cl4 1.82, 2.49, 3.01; Cl4-C6 2.87, 2.54, 1.81


O=C[C@@H]1CC[C@@H]1CCl → O/C=C\C/C=C/CCl

17
reactant, positions in Å
O -1.01 0.83 2.01
C -0.08 1.20 1.32
C -0.02 1.04 -0.17
C -1.38 0.65 -0.80
C -0.97 -0.83 -0.73
C 0.50 -0.38 -0.57
C 1.37 -1.16 0.38
Cl 2.94 -0.34 0.62
H 0.81 1.65 1.79
H 0.53 1.87 -0.60
H -2.26 0.94 -0.24
H -1.45 1.01 -1.82
H -1.33 -1.30 0.18
H -1.20 -1.47 -1.58
H 1.00 -0.31 -1.54
H 1.59 -2.15 -0.01
H 0.91 -1.25 1.36

17
transition state, 2.57 eV above the reactant
O -1.60 0.44 1.75
C -1.00 1.49 1.35
C -0.79 1.72 -0.00
C -1.19 0.63 -0.93
C -0.51 -0.66 -0.39
C 0.90 -0.51 -0.37
C 1.80 -1.64 -0.02
Cl 3.36 -1.53 -0.89
H -0.55 2.15 2.09
H -0.25 2.59 -0.33
H -2.27 0.47 -0.89
H -0.90 0.84 -1.96
H -0.93 -0.60 0.69
H -0.85 -1.62 -0.78
H 1.35 0.46 -0.50
H 1.35 -2.60 -0.26
H 2.04 -1.62 1.04

17
product, 0.22 eV relative to the reactant
O -1.12 0.80 1.99
C -0.78 1.83 1.17
C -0.74 1.78 -0.16
C -1.14 0.58 -0.97
C -0.26 -0.64 -0.83
C 0.86 -0.72 -0.11
C 1.66 -1.97 -0.02
Cl 3.28 -1.75 -0.77
H -0.54 2.72 1.73
H -0.44 2.68 -0.68
H -2.16 0.28 -0.70
H -1.19 0.84 -2.02
H -1.14 -0.01 1.47
H -0.59 -1.52 -1.37
H 1.23 0.15 0.42
H 1.18 -2.79 -0.55
H 1.85 -2.26 1.01

Changing bonds at start, saddle and product (Å; atoms numbered as listed): C3-C6 1.57, 2.83, 2.97; C5-H13 1.09, 1.17, 2.54; O1-H13 2.83, 1.62, 0.96